Isomers, calculated energies in kcal/mol (gas phase, no zero-point energy; best shapes found; ±0.7 kcal/mol)

isomer,energy
O=C1CCCC=C1O[SiH3],0.0
O=C1CCCC([SiH3])=C1O,17.6
O=C1C(O)=CCCC1[SiH3],19.3
O=C1CCCC([SiH3])C1=O,24.7
C=CC([SiH3])C(=O)C(=C)O,43.4
O=CC(=O)CC/C=C/[SiH3],45.3